Substituent effects on [R]CC=O with formic acid (addition), computed (electronic energies, gas phase; relative to separate molecules; lowest routes found; from a machine-learned potential)

R = chloro: O=CCCl.O=CO → O=COC(O)CCl

R,barrier / kJ/mol,reaction energy / kJ/mol
methoxycarbonyl,33 ± 2,-60 ± 2
H,34 ± 1,-57 ± 1
chloro,40 ± 2,-60 ± 2
fluoro,41 ± 2,-61 ± 2
cyclobutyl,42 ± 2,-46 ± 2